Isomers by computed energy, kJ/mol (gas phase, no zero-point energy; best shapes found; machine-learned potential)

CC#C/C(C)=C/SC=O < CC#CC1(C)OCC1=S < CC#C[C@@]1(C)O[C@@H]1C=S < CC#C[C@@]1(C)O[C@@H]2S[C@@H]21 < CC#CC1(C)OC=C1S ≈ CC#CC1(C)C=C(S)O1
0, 108 ± 3, 118 ± 3, 123 ± 3, 127 ± 3, 127 ± 3

CC1=CCC(=O)O1 < C=C1CCC(=O)O1 < C=C1C=CC(O)O1 < C=C=CCC(=O)O < C=C=CC=C(O)O < C#CC1CC1(O)O < C#CCOC(=C)O
0, 11 ± 1, 97 ± 1, 104 ± 1, 183 ± 1, 256 ± 1, 263 ± 1

FC(=S)SP1C=CC1 < C=C/C=P/SC(F)=S < FC(=S)SC1C=PC1
0, 12 ± 2, 62 ± 2

O=C/C(=C\CC(F)F)C(F)(F)F < FC(F)CC=C=COC(F)(F)F < FCC(F)C=C=COC(F)(F)F
0, 103 ± 4, 146 ± 4

CC/C=C(/S)C(=O)S < C=CCC(S)C(=O)S < CC1CC(S)=C(S)O1 < C[C@@H]1CC(=S)[C@@H](S)O1 < C[C@@H]1CC(=S)[C@H](S)O1 < CC(O)CC(S)=C=S
0, 14 ± 2, 15 ± 2, 19 ± 2, 28 ± 2, 79 ± 2

CC1=COCCC1O < CCO/C=C(/C)C=O < C=CC(O)/C(C)=C\O ≈ C[C@@]12COCC[C@@H]1O2
0, 34 ± 1, 55 ± 1, 55 ± 1